[4+2] cycloaddition, calculated (gas phase, electronic energies; relative to separate molecules)

barrier, reaction energy in eV
C#CC#CC=S.O=NC1=C(F)C1 | FC12C=C(C#CC=S)ON=C1C2 | 0.68 ± 0.04 | -3.06 ± 0.04
C=C/C=C/OC.CC(=O)CN=C=S | CO[C@H]1C=CC[C@](C)(CN=C=S)O1 | 0.75 ± 0.04 | -1.17 ± 0.04
C=P.S=C=NCc1ccccc1 | S=C=NCC1=C[C@H]2C=C[C@@H]1PC2 | 0.77 ± 0.04 | -0.38 ± 0.04
C1=CCC=C1.O=CCN=C=S | S=C=NC[C@H]1O[C@@H]2C=C[C@H]1C2 | 0.80 ± 0.03 | -0.59 ± 0.03
COC(=O)CN=C=S.c1ccoc1 | COC(=O)C/N=C1\S[C@H]2C=C[C@@H]1O2 | 1.05 ± 0.04 | +0.15 ± 0.04
C1=CCC=C1.CN=C=S | CN1C(=S)[C@H]2C=C[C@@H]1C2 | 1.18 ± 0.03 | -0.64 ± 0.03
C=C/C=C\OC.FCN=C=S | COC1C=CC/C(=N\CF)S1 | 1.18 ± 0.03 | -0.82 ± 0.03
FCN=C=S.c1c[nH]cn1 | FC/N=C1\S[C@H]2C=N[C@@H]1N2 | 1.18 ± 0.03 | +0.39 ± 0.03
C=CC1=CNO1.O=C1SOC2=CSSON12 | O=C1SO[C@@]23[C@H]4NOC4=CC[C@@H]2SSON13 | 1.20 ± 0.05 | -1.63 ± 0.05
C=CC(=C)OC.FC(F)CN=C=S | COC1=CCS/C(=N/CC(F)F)C1 | 1.22 ± 0.04 | -0.92 ± 0.04
C=CC(=C)C.FC(F)(F)OCN=C=S | CC1=CCC(=S)N(COC(F)(F)F)C1 | 1.31 ± 0.04 | -1.41 ± 0.04
CC(=O)CN=C=S.c1c[nH]cn1 | CC(=O)C/N=C1/S[C@H]2C=N[C@@H]1N2 | 1.31 ± 0.04 | +0.55 ± 0.04
O=C(O)CN=C=S.c1ccoc1 | O=C(O)CN1C(=S)[C@H]2C=C[C@@H]1O2 | 1.33 ± 0.04 | +0.10 ± 0.04
C=C(N)CN.CC=C=C=CC | C[C@H]1C#C[C@@H](C)C[C@@]1(N)CN | 1.40 ± 0.09 | -0.46 ± 0.04
COCCN=C=S.c1ccoc1 | COCCN1C(=S)[C@H]2C=C[C@@H]1O2 | 1.41 ± 0.04 | +0.14 ± 0.04
CC(=O)CN=C=S.Oc1ccccc1 | CC(=O)C/N=C1\S[C@@H]2C=C[C@@]1(O)C=C2 | 1.49 ± 0.04 | +0.67 ± 0.04
C=CC(=C)C.CCCN=C=S | CCCN1CC(C)=CCC1=S | 1.52 ± 0.03 | -1.31 ± 0.03
C#CCN=C=S.Nc1ccccc1 | NC1=C[C@H]2C=C[C@@H]1C=C2CN=C=S | 1.57 ± 0.04 | -0.44 ± 0.04
FC(F)(F)CN=C=S.Oc1ccccc1 | O[C@@]12C=C[C@@H](C=C1)C(=S)N2CC(F)(F)F | 1.67 ± 0.05 | +0.58 ± 0.05
C#N.Nc1ccc(CN=C=S)cc1 | N[C@@]12C=C[C@@](CN=C=S)(C=C1)C=N2 | 1.75 ± 0.04 | +1.02 ± 0.04
C=CC(=C)C.NC(=O)CN=C=S | CC1=CCC(N)(CN=C=S)OC1 | 1.75 ± 0.04 | -0.41 ± 0.04
C#N.S=C=NCc1ccc(Cl)cc1 | S=C=NCC1=C[C@H]2C=N[C@@H]1C=C2Cl | 1.98 ± 0.04 | +0.99 ± 0.04
CN=C=S.Oc1ccccc1 | C/N=C1/S[C@H]2C=C[C@@H]1C=C2O | 2.04 ± 0.03 | +1.01 ± 0.03
C#N.S=C=NCOc1ccccc1 | S=C=NCO[C@@]12C=C[C@@H](C=C1)N=C2 | 2.13 ± 0.04 | +1.20 ± 0.04
CN=C=S.c1ccncc1 | C/N=C1/SC2C=CN1C=C2 | 2.25 ± 0.03 | +1.44 ± 0.03